Isomers, calculated energies in eV (gas phase, no zero-point energy; best shapes found; machine-learned potential, ±0.03 eV)

C=NC1(Cl)N=[NH+][CH-]C=C1Br  0.00
C=N[C@@]1(Cl)N=NC=C[C@@H]1Br  0.09
C/N=C(Cl)/C(Br)=C\C1N=N1  0.48
C=N[C@]1(Cl)C(Br)=C[C@@H]2NN21  0.55
C=[NH+][C-](Cl)/C(Br)=C\C1N=N1  1.83